Calculated reaction energies (gas phase, electronic energies; ±3 kJ/mol)

Start: C=C/C(N=O)=C(C)\N=C\C
→ CC1=NC(C)CC=C1N=O: reaction energy -73 kJ/mol